Calculated reaction energies (electronic energies, gas phase; products apart, ions in contact; closed-shell steps only)

Start: C[N+](C)=C1C=CC(C(C)(C)C)O1

| product | reaction energy (kJ/mol) |
|---|---|
| C.C=[N+]=C1C=CC(C(C)(C)C)O1 | 151 ± 4 |

Start: C[C@@H]1C[C@]1(C)N(C)C

| product | reaction energy (kJ/mol) |
|---|---|
| C=C(C(C)C)N(C)C | -34 ± 2 |
| CC(C)=C(C)N(C)C | -24 ± 2 |

Start: CCC1=C=NN=C(CS)C1O

| product | reaction energy (kJ/mol) |
|---|---|
| CC/C(C#N)=C\O.N#CCS | -224 ± 3 |
| CC/C(C#N)=C/O.N#CCS | -234 ± 3 |
| CCC#C/N=N\C(=C/O)CS | 18 ± 3 |

Start: NN1CCC2=NCCC1(F)P2

| product | reaction energy (kJ/mol) |
|---|---|
| C=NC(=P)CCN(N)C(=C)F | 67 ± 3 |
| N/[N+]1=C(\F)CC/N=C(\[PH-])CC1 | 160 ± 3 |

Start: CC/C(=C/CC=O)N=C=O

| product | reaction energy (kJ/mol) |
|---|---|
| CCC(/C=C/C=O)=N/C=O | 75 ± 3 |
| C=C/C(CC)=N\C(=O)C=O | 75 ± 3 |
| CC/C(=N/C=O)C1CC1=O | 156 ± 3 |
| CC/C(=C/C=C/O)N=C=O | 13 ± 3 |
| CCC1=NC(=O)[C@@H]2C[C@H]1O2 | 92 ± 3 |
| CCC1=NC(=O)C(=O)CC1 | -12 ± 3 |

Start: C=C(C)OCC

| product | reaction energy (kJ/mol) |
|---|---|
| C=C.CC(C)=O | 32 ± 1 |
| C=C.C=C(C)O | 78 ± 1 |
| C#CC.CCO | 145 ± 1 |
| C=C=C.CCO | 151 ± 1 |